Easiest reactions found, calculated (electronic energies, gas phase; products apart; from a machine-learned potential, ±0.5 kcal/mol)

reaction, barrier, reaction energy (kcal/mol)
CB(C)CS(C)=O>>C=S=O.CB(C)C,36,+16
CB(C)CS(C)=O>>C[B-](C)=C[S+](C)O,38,+12
CB(C)CS(C)=O>>C=[S+]C[B-](C)(C)O,50,+12